Hydrogen shift, calculated (gas phase, electronic energies; closed-shell steps only)

barrier, reaction energy in kcal/mol
O=C(OCCO)C1CC=CO1 → O=C(OCCO)C1C=C[CH-][OH+]1: 88.9 ± 0.5, 72.6 ± 0.4
Nc1ccc(C=C=O)cc1 → N=C1C=CC(C=C=O)=CC1: 81.2 ± 0.7, 26.6 ± 0.7
C[C@@H]1N[C@H](N)C[C@H]1N → C[C@@H]1[NH2+][C@H](N)[CH-][C@H]1N: 77.1 ± 0.6, 60.8 ± 0.6
C[C@@]1(N=O)BCCO[Si@@]1(C)S → C[C@@]1(N=O)[BH2-]CC=[O+][Si@@]1(C)S: 27.1 ± 0.8, 22.4 ± 0.8
O=NC1CN=CCS1 → [O-]/N=C1\C[NH+]=CCS1: 59.4 ± 0.6, 26.9 ± 0.6
CC1=NNCC1F → C[C@@H]1N=[NH+][CH-][C@H]1F: 59.6 ± 0.5, 21.8 ± 0.5
C=CC(=O)C1CSC1 → C=CC([O-])=C1C[SH+]C1: 69.5 ± 0.6, 65.9 ± 0.6
CC1OCC(=S)N1C → CC1OC=C([S-])[NH+]1C: 88.9 ± 0.6, 36.1 ± 0.6
CC1(C)BOC(F)=C1C=S → CC1(C)B=[O+]C(F)/C1=C/[S-]: 96.9 ± 2.1, 58.0 ± 2.1
CC1=NNCC1F → CC1=C(F)C[NH2+][N-]1: 62.8 ± 0.5, 47.0 ± 0.5
NC1NCC(=S)C1(N)N → NC1=[NH+]CC([S-])C1(N)N: 49.0 ± 0.6, 3.6 ± 0.6
C=C1ONCCN1C → C=C1O[NH2+]C[CH-]N1C: 78.6 ± 0.6, 74.9 ± 0.6